Reactions found by calculation (electronic energies, gas phase; closed-shell steps only)

C[C:1]1(C)C[CH:2]1[S:3][NH2:4] → C[C:1](C)(C[CH:2]=[S:3])[NH2:4] (rearrangement): broken C1-C2, S3-N4; formed C1-N4; activation energy 65.0 ± 0.5 kcal/mol, energy change -12.1 ± 0.5 kcal/mol

CC1(C)[CH2:1][CH:2]1[S:3][NH2:4] → CC(C)([CH2:1][NH2:4])[CH:2]=[S:3] (rearrangement): broken C1-C2, S3-N4; formed C1-N4; activation energy 66.4 ± 0.5 kcal/mol, energy change -10.6 ± 0.5 kcal/mol

C[C:1]1(C)[CH2:2][CH:3]1[S:4]N → C[C:1](C)=[CH:3][CH2:2][S:4]N (rearrangement): broken C1-C2, C3-S4; formed C2-S4; activation energy 68.7 ± 2.1 kcal/mol, energy change -6.5 ± 0.5 kcal/mol